Lowest calculated barriers found (gas phase, electronic energies; products apart; closed-shell steps only; machine-learned potential)

C#C[C@]1(C)C[Si@H](C)C1
→ C#CC(C)(C)C[SiH]=C: ΔE = +117 ± 2 kJ/mol   barrier 348 ± 2 kJ/mol

* * *

CC(C=S)C(=S)S
→ C/C=C/S.S=C=S: ΔE = -15 ± 2 kJ/mol   barrier 120 ± 2 kJ/mol
→ C/C=C\S.S=C=S: ΔE = -17 ± 2 kJ/mol   barrier 121 ± 2 kJ/mol
→ C[C@@H]1C(=S)S[C@H]1S: ΔE = -33 ± 2 kJ/mol   barrier 130 ± 3 kJ/mol
→ C[C@@H]1C(=S)S[C@@H]1S: ΔE = -28 ± 2 kJ/mol   barrier 131 ± 3 kJ/mol
→ CC1=C(S)SC1S: ΔE = +14 ± 2 kJ/mol   barrier 189 ± 2 kJ/mol
→ CC(C=S)=C(S)S: ΔE = -1 ± 2 kJ/mol   barrier 202 ± 2 kJ/mol
→ CC1=CSC1(S)S: ΔE = +32 ± 2 kJ/mol   barrier 209 ± 2 kJ/mol
→ CC1=C(S)SSC1: ΔE = -61 ± 2 kJ/mol   barrier 214 ± 9 kJ/mol
→ CC1=CSSC1S: ΔE = -59 ± 2 kJ/mol   barrier 235 ± 9 kJ/mol

* * *

CCN1C(F)=C[C@@H](N)[C@@]1(C)O
→ CC/N=C(\F)CC(N)C(C)=O: ΔE = -25 ± 3 kJ/mol   barrier 162 ± 3 kJ/mol
→ C=C(O)C(N)/C=C(/F)NCC: ΔE = +65 ± 3 kJ/mol   barrier 210 ± 3 kJ/mol
→ C=C1C(N)C=C(F)N1CC.O: ΔE = +82 ± 3 kJ/mol   barrier 220 ± 3 kJ/mol
→ C=C.C[C@]1(O)N=C(F)C[C@H]1N: ΔE = +54 ± 3 kJ/mol   barrier 234 ± 3 kJ/mol
→ C=C.C[C@]1(O)NC(F)=C[C@H]1N: ΔE = +92 ± 3 kJ/mol   barrier 328 ± 3 kJ/mol
→ C.CCN1C(=O)C(N)C=C1F: ΔE = -2 ± 3 kJ/mol   barrier 357 ± 3 kJ/mol